Calculated relative energies of isomers, kcal/mol (electronic energies, gas phase; best shapes found; from a machine-learned potential, ±0.7 kcal/mol)

FCC1CCOC(F)(F)C1 < O=CCC(CF)CC(F)F < O=CC[C@H](CF)[C@H](F)CF
0.0, 14.8, 24.3

CC(=C=O)C(N)=O < COC(=N)C=C=O < COC(N)=C=C=O
0.0, 22.8, 31.6

CC[C@]1(C)C(=O)[C@H](C)N1O < CCC(=O)C(C)(CC)N=O < C/C=C(\O)C(C)(CC)N=O
0.0, 1.3, 11.0

O=C1C[C@H](CF)C[C@@H]2SC=C[C@H]12 < O=CCC(CF)Cc1cccs1 < O[C@H]1C[C@@H](CF)C=C2SC=C[C@H]21 < O=CC[C@H]1C[C@H]2SC=C[C@@H]2[C@H]1F
0.0, 3.8, 11.3, 16.0